Calculated reactions, lowest barriers found (gas phase, electronic energies; relative to the pair in contact; products in contact; closed-shell steps only)

C=O.[Cl-]
* [C-]#[O+].[Cl-].[H][H], Ea = 2.79 ± 0.02 eV; energy change 0.62 ± 0.01 eV  (loss of hydrogen)

* * *

N#CCc1ccco1.[OH3+]
* N#CCC1=[O+]CC=C1.O, Ea = 0.42 ± 0.03 eV; energy change -0.11 ± 0.03 eV  (hydrogen transfer between molecules)

* * *

O=Cc1cccs1.[Br-]
* O=C/C([S-])=C/C=C/Br, Ea = 2.38 ± 0.02 eV; energy change 1.54 ± 0.03 eV
* O=c1ccccs1.[Br-], Ea = 2.80 ± 0.02 eV; energy change -0.05 ± 0.02 eV
* Br.O=CC#C/C=C\[S-], Ea = 3.15 ± 0.02 eV; energy change 2.80 ± 0.02 eV

* * *

CC#[O+].O=C(O)c1ccco1
* CC(=O)O.[O+]#Cc1ccco1, Ea = 0.49 ± 0.02 eV; energy change 0.29 ± 0.02 eV  (substitution at oxygen)

* * *

O=CCCl.[C-]#N
* N#CC([O-])CCl, Ea = 0.11 ± 0.02 eV; energy change -0.21 ± 0.02 eV  (addition)
* N#CCC=O.[Cl-], Ea = 0.34 ± 0.02 eV; energy change -1.62 ± 0.02 eV  (substitution at carbon)
* C#N.[O-]/C=C\Cl, Ea = 0.45 ± 0.02 eV; energy change -0.16 ± 0.02 eV  (hydrogen transfer between molecules)

* * *

CC(=O)Cc1ccco1.[OH-]
* CC(=O)Cc1[c-]cco1.O, Ea = 0.45 ± 0.02 eV; energy change 0.32 ± 0.02 eV  (hydrogen transfer between molecules)